Calculated relative energies of isomers, kcal/mol (gas phase, electronic energies; best shapes found; from a machine-learned potential, ±0.7 kcal/mol)

| isomer | energy |
|---|---|
| Cc1ccc(CC#N)cc1 | 0.0 |
| Cc1ccc(C=C=N)cc1 | 22.9 |
| CC1=CC/C(=C\C#N)C=C1 | 24.8 |
| Cc1ccc(C2C=N2)cc1 | 41.6 |

---

| isomer | energy |
|---|---|
| CCC(Cl)(CC#CC=N)ON | 0.0 |
| C#CC(=N)CC(Cl)(CC)ON | 0.9 |
| CCC(Cl)(CC1=C2[CH-][NH+]21)ON | 92.4 |

---

| isomer | energy |
|---|---|
| CO[SiH]1CC=C(C)O1 | 0.0 |
| CO[Si@@H]1C[C@@H]1C(C)=O | 46.8 |
| C=C(O)[C@H]1C[Si@H]1OC | 63.4 |

---

| isomer | energy |
|---|---|
| CO[C@H]1C[C@@H](O)N(S)C1 | 0.0 |
| CO[C@@H]1CCN(S)[C@@H]1O | 0.4 |
| COC(C=O)CCNS | 12.0 |